Calculated reactions, lowest barriers found (electronic energies, gas phase; relative to separate molecules; closed-shell steps only)

Start: C[SiH]1N=C(O)C(=C=O)S1
* C[SiH]1NC(=O)C(=C=O)S1, barrier 150 ± 3 kJ/mol, energy change -42 ± 3 kJ/mol  ([1,3] hydrogen shift)
* C[si]1nc(O)c(C=O)s1, barrier 243 ± 3 kJ/mol, energy change 27 ± 3 kJ/mol  ([1,5] hydrogen shift)
* C[SiH](N=C=O)SC=C=O, barrier 256 ± 3 kJ/mol, energy change -33 ± 3 kJ/mol
* C[SiH]1N=C([O-])C(C=O)=[S+]1, barrier 269 ± 9 kJ/mol, energy change 166 ± 3 kJ/mol  ([1,4] hydrogen shift)
* C/[Si](S)=N/C(O)=C=C=O, barrier 292 ± 3 kJ/mol, energy change 158 ± 3 kJ/mol

Start: CCOCSC.N#CC=C=CN
* CCOC(SC)/C(C=C=N)=C\N, barrier 302 ± 9 kJ/mol, energy change -81 ± 4 kJ/mol  (addition)

Start: CC1CC=NO/C1=C\N
* C[C@@H]1CC=N[C@H](N)C1=O, barrier 90 ± 9 kJ/mol, energy change -168 ± 3 kJ/mol  ([1,3] shift of a group)
* C[C@@H]1C=C[N-]O[C@H]1C=[NH2+], barrier 293 ± 3 kJ/mol, energy change 208 ± 9 kJ/mol  (hydrogen shift)

Start: Clc1coc(Cl)n1
* ClC1=NC(Cl)[C]O1, barrier 299 ± 2 kJ/mol, energy change 240 ± 2 kJ/mol  ([1,2] hydrogen shift)
* O=C(Cl)N=C=CCl, barrier 313 ± 2 kJ/mol, energy change 89 ± 2 kJ/mol